Lowest calculated barriers found (electronic energies, gas phase; relative to separate molecules; products apart, ions in contact; closed-shell steps only)

# NN.Sc1ccc[nH]1

| product | barrier (kcal/mol) | reaction energy (kcal/mol) | kind |
|---|---|---|---|
| N[NH3+].Sc1ccc[n-]1 | 22.3 ± 0.6 | 19.4 ± 0.6 | hydrogen transfer between molecules |
| NN[C@H]1C=CN[C@@H]1S | 71.2 ± 0.6 | 5.6 ± 0.6 | addition |

# C=CN(C)C.ClCc1ccc[nH]1

| product | barrier (kcal/mol) | reaction energy (kcal/mol) | kind |
|---|---|---|---|
| C[C@H](N(C)C)[C@]1(CCl)C=CC=N1 | 29.5 ± 0.8 | -3.2 ± 0.8 | addition |
| CN(C)/C=C/C1(CCl)C=CCN1 | 60.1 ± 0.8 | 2.9 ± 0.8 | addition |
| CN(C)CCc1c[nH]c(CCl)c1 | 104.3 ± 0.9 | -19.2 ± 0.8 | addition |

# CC(P)=C=O.CO/C(F)=C\F

| product | barrier (kcal/mol) | reaction energy (kcal/mol) | kind |
|---|---|---|---|
| CO[C@H](F)[C@H](F)C(=O)C(C)=P | 31.5 ± 0.8 | -33.3 ± 0.8 | addition |
| COC(F)(CF)C(=O)C(C)=P | 31.7 ± 0.8 | -30.7 ± 0.8 | addition |
| C=C(P)C(=O)C(F)(CF)OC | 45.8 ± 0.8 | -27.7 ± 0.8 | addition |

# C/C=C(\C)C(=O)OC(=S)Br

| product | barrier (kcal/mol) | reaction energy (kcal/mol) | kind |
|---|---|---|---|
| C/C=C(\C)C(=O)SC(=O)Br | 17.0 ± 0.7 | -10.1 ± 0.7 | [1,3] shift of a group |
| C/C=C(\C)C(=O)Br.O=C=S | 22.6 ± 0.7 | -22.6 ± 0.7 |  |
| C=C/C(C)=C(/O)OC(=S)Br | 96.2 ± 0.7 | 16.7 ± 0.7 | [1,5] hydrogen shift |

# CC(=O)Oc1ccc[nH]1.[SiH4]

| product | barrier (kcal/mol) | reaction energy (kcal/mol) | kind |
|---|---|---|---|
| CC(=O)OC1([SiH3])C=CCN1 | 37.1 ± 0.8 | -5.8 ± 0.7 | addition |
| CC(=O)O[C@H]1C=C[C@H]([SiH3])N1 | 38.5 ± 0.7 | -8.0 ± 0.7 | addition |
| CC(O[SiH3])Oc1ccc[nH]1 | 38.8 ± 0.7 | -26.9 ± 0.7 | addition |

# C=Cc1ccc[nH]1.O

| product | barrier (kcal/mol) | reaction energy (kcal/mol) | kind |
|---|---|---|---|
| CC(O)c1ccc[nH]1 | 54.8 ± 0.6 | -12.0 ± 0.6 | addition |
| C=CC1=CCC(O)N1 | 59.0 ± 0.6 | 5.3 ± 0.6 | addition |
| OCCc1ccc[nH]1 | 60.6 ± 0.6 | -10.1 ± 0.6 | addition |
| C=CC1(O)CC=CN1 | 60.8 ± 0.6 | 10.4 ± 0.6 | addition |
| C/C=C1/NC=CC1O | 62.0 ± 0.6 | 10.6 ± 0.6 | addition |

# CCC1(C)CCC1

| product | barrier (kcal/mol) | reaction energy (kcal/mol) | kind |
|---|---|---|---|
| C=C.C=C(C)CC | 67.0 ± 2.0 | 21.2 ± 0.3 | retro-[2+2] cycloaddition |

# O=C(O)Cc1ccc[nH]1.c1ccoc1

| product | barrier (kcal/mol) | reaction energy (kcal/mol) | kind |
|---|---|---|---|
| O=C(O)/C=C1\NC=C[C@H]1[C@@H]1CC=CO1 | 40.8 ± 1.0 | 3.6 ± 1.0 | addition |
| O=C(O)CC1=C[C@H]([C@@H]2C=COC2)C=N1 | 53.1 ± 1.0 | 10.4 ± 1.0 | addition |

# C=NC/C=C(\C)CC

| product | barrier (kcal/mol) | reaction energy (kcal/mol) | kind |
|---|---|---|---|
| C=[NH+][CH-]/C=C(\C)CC | 66.4 ± 0.6 | 21.4 ± 0.6 | [1,2] hydrogen shift |
| CCC1(C)CC=NC1 | 69.8 ± 0.6 | -23.2 ± 0.6 |  |

# C=C/C=C\S.CPC1=CCO1

| product | barrier (kcal/mol) | reaction energy (kcal/mol) | kind |
|---|---|---|---|
| C=C[C@H](C=S)[C@H]1CO[C@@H]1PC | 25.5 ± 0.9 | -23.1 ± 0.8 | addition |
| C=C[C@H](CS)[C@]1(PC)C=CO1 | 48.5 ± 0.8 | -20.2 ± 0.8 | addition |

# NC/N=[C-]\SN

| product | barrier (kcal/mol) | reaction energy (kcal/mol) | kind |
|---|---|---|---|
| C=N.N.N#C[S-] | 7.2 ± 0.4 | -58.6 ± 0.5 |  |

# CN[SiH](F)CCO

| product | barrier (kcal/mol) | reaction energy (kcal/mol) | kind |
|---|---|---|---|
| C=C.CN[SiH](O)F | 32.8 ± 0.5 | -13.7 ± 0.5 | loss of ethylene |
| C=C[SiH](F)NC.O | 63.0 ± 0.5 | 11.9 ± 0.5 | loss of water |
| C/N=[SiH]\F.CCO | 83.5 ± 0.5 | 54.2 ± 0.5 | loss of ethanol |
| C=O.CN[SiH](C)F | 89.2 ± 0.5 | 15.8 ± 0.5 | loss of formaldehyde |